Substituent effects on [R][SiH2]Cl with acetic acid, calculated (electronic energies, gas phase; relative to separate molecules; lowest routes found; machine-learned potential, ±0.6 kcal/mol)

R = chloro: CC(=O)O.Cl[SiH2]Cl → CC(O)(Cl)O[SiH2]Cl

barrier, kcal/mol
CC(=O)O.CS(=O)[SiH2]Cl → CS(=O)[SiH2]OC(C)(O)Cl: 20
CC(=O)O.F[SiH2]Cl → CC(O)(Cl)O[SiH2]F: 24
CC(=O)O.FC(F)(F)[SiH2]Cl → CC(O)(Cl)O[SiH2]C(F)(F)F: 24
CC(=O)O.FC(F)[SiH2]Cl → CC(O)(Cl)O[SiH2]C(F)F: 25
CC(=O)O.C[SiH2]Cl → C[SiH2]OC(C)(O)Cl: 25
CC(=O)O.Cl[SiH2]Cl → CC(O)(Cl)O[SiH2]Cl: 25